Easiest reactions found, calculated (gas phase, electronic energies; products apart, ions in contact; closed-shell steps only; machine-learned potential)

**C[C@@H]1CCC[C@H]1ON=O**

| product | barrier (kcal/mol) | reaction energy (kcal/mol) | kind |
|---|---|---|---|
| CC1CCCC1=O.N=O | 39.9 ± 0.7 | 6.8 ± 2.1 |  |
| CC1C=CCC1.O=NO | 55.3 ± 0.6 | 17.0 ± 0.6 |  |
| CC1=CCCC1.O=NO | 55.5 ± 0.6 | 14.7 ± 0.6 |  |
| O=NC[C@@H]1CCC[C@H]1O | 76.0 ± 0.7 | -3.2 ± 0.6 |  |


**CC(=O)[C@@H]1CCC[C@H]1OP(=O)(O)O**

| product | barrier (kcal/mol) | reaction energy (kcal/mol) | kind |
|---|---|---|---|
| CC(=O)C1=CCCC1.O=P(O)(O)O | 45.5 ± 0.9 | 16.1 ± 0.9 |  |
| CC(=O)C1C2CCC1P(O)(O)(O)O2 | 74.0 ± 0.9 | 31.6 ± 0.9 |  |
| C=C=O.O=P(O)(O)OC1CCCC1 | 96.7 ± 0.9 | 33.6 ± 0.9 | loss of ketene |


**CP(C)(=O)[C@@H]1CCC[C@H]1Br**

| product | barrier (kcal/mol) | reaction energy (kcal/mol) | kind |
|---|---|---|---|
| C[P+](C)(O)C1C=CCC1.[Br-] | 46.8 ± 0.7 | 20.6 ± 0.8 | loss of bromide |
| Br.CP(C)(=O)C1=CCCC1 | 49.5 ± 0.7 | 18.8 ± 0.7 | loss of hydrogen bromide |
| Br.CP(C)(=O)C1C=CCC1 | 54.4 ± 0.7 | 20.6 ± 0.7 | loss of hydrogen bromide |
| C[P+](C)(O)C1=CCCC1.[Br-] | 57.3 ± 0.7 | 7.9 ± 0.8 | loss of bromide |
| CP1(C)(O)C2CCCC21Br | 61.8 ± 0.7 | 55.0 ± 0.7 |  |
| CP1(C)(O)[C@H]2[C@H](Br)CC[C@H]21 | 68.8 ± 0.7 | 57.1 ± 0.7 |  |


**O=NO[C@@H]1CCC[C@H]1Br**

| product | barrier (kcal/mol) | reaction energy (kcal/mol) | kind |
|---|---|---|---|
| N=O.O=C1CCCC1Br | 40.2 ± 0.6 | 9.6 ± 2.1 |  |
| BrC1C=CCC1.O=NO | 51.8 ± 0.6 | 15.4 ± 0.6 |  |
| Br.O=NOC1C=CCC1 | 54.5 ± 0.7 | 20.2 ± 0.7 | loss of hydrogen bromide |
| BrC1=CCCC1.O=NO | 55.5 ± 0.6 | 17.5 ± 0.6 |  |
| O=CC(Br)CCCN=O | 56.4 ± 0.6 | 4.7 ± 0.6 |  |
| O=CCCCC(Br)N=O | 60.0 ± 0.7 | 5.9 ± 0.6 |  |